Isomers, calculated energies in kcal/mol (gas phase, electronic energies; best shapes found; ±0.5 kcal/mol)

| isomer | energy |
|---|---|
| C/C(C(=S)S)=C(/CS)N[SiH3] | 0.0 |
| C[C@@H](C(=S)S)[C@]1(N[SiH3])CS1 | 4.4 |
| CC(C(=S)S)/C(CS)=N\[SiH3] | 6.9 |
| C[C@@H](C(=S)S)[C@H](C=S)N[SiH3] | 9.3 |

---

| isomer | energy |
|---|---|
| C/C=C/C(S)=C\C | 0.0 |
| C/C=C\C(S)=C\C | 1.4 |
| C[C@@H]1C(=S)C[C@@H]1C | 2.9 |
| CCC(C)C=C=S | 4.2 |
| C[C@@H]1C(S)=C[C@@H]1C | 8.8 |